Computed reactions and their energies (gas phase, electronic energies; relative to separate molecules; products apart, ions in contact; closed-shell steps only)

**COC(N)CN.O=CC1COC1**

| product | reaction energy (kJ/mol) | kind |
|---|---|---|
| CO[C@H](CN)N[C@H](O)C1COC1 | -66 ± 4 | addition |
| COC(N)C=[NH2+].COC/C=C/[O-] | +220 ± 9 |  |


**BOC1NCCN1**

| product | reaction energy (kJ/mol) | kind |
|---|---|---|
| BO.C1=NCCN1 | +22 ± 2 |  |
| BO/C=N/CCN | +32 ± 2 |  |
| BOC(N)NC=C | +28 ± 2 |  |


**CCB(CN)CNO**

| product | reaction energy (kJ/mol) | kind |
|---|---|---|
| C=N.CCB(O)CN | -223 ± 3 |  |
| CCB(C=N)CN.O | -93 ± 2 | loss of water |


**CN(C)/C=C/NCO**

| product | reaction energy (kJ/mol) | kind |
|---|---|---|
| C=O.CN(C)CC=N | +76 ± 2 | loss of formaldehyde |
| CN(C)C1CNCO1 | -35 ± 2 |  |
| C=N/C=C/N(C)C.O | +35 ± 2 | loss of water |
| CN(C)C/C=N/CO | 0 ± 2 | [1,3] hydrogen shift |


**[BH3-]/[NH+]=C\c1ccc(OC)cc1**

| product | reaction energy (kJ/mol) | kind |
|---|---|---|
| BN/C=C1/C=CC(OC)=CC1 | -12 ± 3 | [1,5] hydrogen shift |
| COC1=CC2[BH2-][NH2+]C=C2C=C1 | +50 ± 3 |  |
| BNCc1ccc(OC)cc1 | -108 ± 3 |  |


**CSC(C)S.CSC1=N[SiH2]1**

| product | reaction energy (kJ/mol) | kind |
|---|---|---|
| CS/C=N/[SiH2]SC(C)SC | -237 ± 3 |  |
| CSC(=N)[SiH2]SC(C)SC | -186 ± 3 |  |


**C[C@H]1C[C@H](C)C(C)(C)S1**

| product | reaction energy (kJ/mol) | kind |
|---|---|---|
| C=CCC(C)C(C)(C)S | +95 ± 3 |  |
| C[C@H]1C[C@H](C)[C@H](C)CS1 | +4 ± 3 |  |


**CCC(C)(F)N(O)C#N**

| product | reaction energy (kJ/mol) | kind |
|---|---|---|
| CCC(C)(F)[NH+]([O-])C#N | +142 ± 3 | [1,2] hydrogen shift |
| C=C(F)CC.N=C=NO | +137 ± 3 |  |
| C/C=C(/C)F.N=C=NO | +129 ± 3 |  |
| C/C=C(\C)F.N=C=NO | +134 ± 3 |  |
| C[C@H]1N[C]N(O)[C@]1(C)F | +57 ± 3 |  |
| CCC(C)(F)N([O-])C#[NH+] | +126 ± 3 | [1,4] hydrogen shift |


**C=C=C(C)C(=C)CNC**

| product | reaction energy (kJ/mol) | kind |
|---|---|---|
| C=C1CC(CNC)=C1C | -26 ± 3 | ring closure (ring of 4) |
| C=C/C(C)=C1/CC1NC | +16 ± 3 |  |
| C=C=C(C)C(=C)C.C=N | +56 ± 3 |  |
| C=C=C(C)C1(C)CN1C | +47 ± 3 |  |
| C=C1C/C1=C(\C)CNC | +62 ± 3 |  |


**COC1=C(Cl)NCO1**

| product | reaction energy (kJ/mol) | kind |
|---|---|---|
| C=[O+][C-](OC)C(=N)Cl | +174 ± 2 | ring opening |
| C=NC(Cl)C(=O)OC | -100 ± 2 |  |


**C#CC(Br)/C(N)=C/C(C)=O**

| product | reaction energy (kJ/mol) | kind |
|---|---|---|
| C#CC(Br)C(=N)/C=C(/C)O | +20 ± 3 | [1,5] hydrogen shift |
| C=C=CBr.CC(=O)C=C=N | +149 ± 3 |  |
| C=C=CBr.CC(=O)C#CN | +213 ± 3 |  |


**C=C1CC2[BH2-][NH+]12.C=NSN**

| product | reaction energy (kJ/mol) | kind |
|---|---|---|
| C=NSNC1(C)CC2[BH2-][NH+]21 | -117 ± 3 | addition |
| C=C1CC(BN(C)SN)N1 | -207 ± 3 |  |